[R]COC(C)=O with hydrogen fluoride: computed barriers for 6 substituents R (electronic energies, gas phase; reactants and products apart; lowest routes found; from a machine-learned potential)

R = phenoxy: CC(=O)OCOc1ccccc1.F → CC(=O)F.OCOc1ccccc1

R,barrier / kJ/mol,reaction energy / kJ/mol
H,155 ± 2,41 ± 2
2-hydroxyethyl,156 ± 3,35 ± 3
phenoxy,158 ± 4,22 ± 4
difluoromethyl,158 ± 3,29 ± 3
dihydroxyboryl,159 ± 3,38 ± 3
fluoro,159 ± 2,33 ± 2